Loss of methanol: 12 computed examples (gas phase, electronic energies; products apart; closed-shell steps only)

barrier, reaction energy in kcal/mol
CO[C@@H](C)[C@H](O)[SiH3] | C=CC(O)[SiH3].CO | 67.7 ± 0.5 | 19.6 ± 0.5
C=CP(/C=N\NC)OC | C=C/P=C/N=N/C.CO | 38.7 ± 0.7 | 32.3 ± 0.6
COC(O)/C(C)=N/N | C/C(=C/O)N=N.CO | 78.3 ± 2.1 | 22.4 ± 0.6
C/C=C/C(C)N(C)OC | C/C=C/C(C)=N/C.CO | 58.9 ± 0.6 | -23.3 ± 0.6
COC(C)(C)C(O)F | C=C(C)C(O)F.CO | 71.0 ± 0.6 | 20.8 ± 0.6
COC(O)/C(C)=N/N | C/C(C=O)=N\N.CO | 51.4 ± 0.6 | 11.0 ± 0.6
COC/C=C(\F)CS | C=C/C(F)=C/S.CO | 78.2 ± 0.6 | 11.3 ± 0.6
C=C(CCOC)NC | C=CC(=C)NC.CO | 70.0 ± 0.6 | 15.1 ± 0.6
CCCC(N)(O)OC | CCCC(N)=O.CO | 79.7 ± 0.6 | -1.2 ± 0.6
COC/C=C(\F)CS | C=C=C(F)CS.CO | 73.9 ± 0.6 | 32.0 ± 0.6
CCCC(N)(O)OC | CCCC(=N)O.CO | 51.2 ± 0.6 | 9.9 ± 0.6
CCC(C)(C=O)OC | C=C(C=O)CC.CO | 65.5 ± 0.3 | 13.8 ± 0.3